Isomers by computed energy, kcal/mol (gas phase, no zero-point energy; best shapes found)

| isomer | energy |
|---|---|
| C=CN(C=O)CC(N)=O | 0.0 |
| NC(=O)CC/C=N/C=O | 5.3 ± 0.6 |
| NC(=O)CC/C=N\C=O | 5.7 ± 0.6 |
| C=CN(C=O)OC(=C)N | 67.6 ± 0.6 |
| C=CN1OC(=C)NC1O | 72.5 ± 0.6 |

| isomer | energy |
|---|---|
| C/C(Cl)=C/CC=S | 0.0 |
| C=CC(Cl)CC=S | 4.5 ± 0.5 |
| S/C=C\[C@@H]1C[C@H]1Cl | 10.6 ± 0.5 |
| S=CC[C@@H]1C[C@H]1Cl | 11.7 ± 0.5 |

| isomer | energy |
|---|---|
| O/C=C/C(S)=C\S | 0.0 |
| OC/C=C(\S)C=S | 0.3 ± 0.5 |
| OCCC(=S)C=S | 2.1 ± 0.5 |
| OCC1S/C1=C\S | 9.5 ± 0.5 |
| OC/C=C1\SC1S | 13.0 ± 0.5 |
| S/C=C(/S)C1CO1 | 17.6 ± 0.5 |
| S=C[C@@H](S)[C@@H]1CO1 | 19.2 ± 0.5 |
| OC[C@@H]1C(=S)[C@@H]1S | 22.5 ± 0.5 |
| OC/C=C(\[S-])C=[SH+] | 29.3 ± 2.1 |

| isomer | energy |
|---|---|
| CC1=NCC(C)C1 | 0.0 |
| C=CC/C(C)=N\C | 24.8 ± 0.5 |
| C=CCC(=C)NC | 26.1 ± 0.5 |
| C=N[C@@]1(C)C[C@H]1C | 31.2 ± 0.5 |